Calculated reaction path (electronic energies, gas phase; machine-learned potential, ±0.03 eV)

F[C@@H]1C[C@@H]1S → CC(F)C=S

10
reactant, positions in Å
F -1.1 1.4 -0.3
C -0.0 0.7 -0.6
C -0.2 -0.7 -0.9
C 0.4 -0.3 0.5
S -0.6 -0.7 1.9
H 0.7 1.3 -1.0
H -1.2 -1.1 -0.9
H 0.5 -1.2 -1.6
H 1.5 -0.4 0.6
H -0.4 0.5 2.5

10
transition state, 2.40 eV above the reactant
F -0.6 -1.7 0.3
C -0.5 -0.4 -0.3
C 0.9 -0.1 -0.6
C -1.0 0.7 0.5
S -0.2 0.9 1.9
H -1.1 -0.6 -1.3
H 1.2 1.0 -0.6
H 1.5 -0.7 -1.3
H -1.8 1.3 0.2
H 0.9 0.2 1.2

10
product, -0.52 eV relative to the reactant
F -0.4 -1.5 0.8
C -0.5 -0.4 -0.0
C 0.8 -0.2 -0.7
C -0.8 0.8 0.8
S -0.9 0.9 2.4
H -1.3 -0.5 -0.7
H 0.8 0.7 -1.4
H 1.1 -1.0 -1.3
H -1.0 1.7 0.2
H 1.6 -0.0 0.0

Changing bonds at start, saddle and product (Å; atoms numbered as listed): C3-C4 1.52, 2.36, 2.49; S5-H10 1.34, 1.47, 3.65; C3-H10 3.61, 1.78, 1.09


C[C@@H](F)[C@](S)(Br)NN → CC(F)/C(S)=[NH+]/N.[Br-] (dissociation)

16
reactant, positions in Å
C 1.5 0.2 1.8
C 0.3 -0.4 1.1
F -0.8 -0.2 1.9
C 0.0 0.1 -0.3
S 1.4 -0.3 -1.4
Br -0.3 2.1 -0.2
N -1.2 -0.6 -0.8
N -1.5 -0.2 -2.1
H 2.4 0.1 1.2
H 1.7 -0.3 2.8
H 1.3 1.3 2.0
H 0.5 -1.5 1.0
H 0.7 -0.2 -2.5
H -1.9 -0.4 -0.1
H -2.0 0.7 -2.0
H -2.1 -0.9 -2.4

16
transition state, 0.38 eV above the reactant
C 1.4 0.3 1.8
C 0.4 -0.7 1.1
F -0.8 -0.7 1.8
C 0.1 -0.4 -0.3
S 1.4 -0.4 -1.4
Br -0.4 2.4 -0.3
N -1.2 -0.5 -0.7
N -1.5 -0.1 -2.0
H 2.3 0.3 1.2
H 1.5 -0.1 2.8
H 1.0 1.3 1.8
H 0.7 -1.7 1.1
H 0.6 -0.3 -2.5
H -1.8 -0.4 0.0
H -1.5 0.9 -1.9
H -2.4 -0.4 -2.2

16
product, 0.31 eV relative to the reactant
C 1.2 0.3 1.7
C 0.5 -0.9 1.1
F -0.8 -1.1 1.8
C 0.1 -0.6 -0.4
S 1.4 -0.6 -1.5
Br -0.5 2.7 -0.5
N -1.1 -0.4 -0.7
N -1.4 0.1 -1.9
H 2.2 0.3 1.3
H 1.3 0.0 2.8
H 0.7 1.2 1.6
H 1.0 -1.8 1.2
H 0.6 -0.3 -2.5
H -1.7 -0.3 0.1
H -1.3 1.1 -1.8
H -2.4 -0.1 -2.1

Changing bonds at start, saddle and product (Å; atoms numbered as listed): C4-Br6 2.04, 2.81, 3.37